Calculated reaction path (gas phase, no zero-point energy; ±0.5 kcal/mol)

S=C=NC1=CCO1 → C=CC(=O)N=C=S (ring opening)

Start (Å)
S 2.871 -2.623 -0.915
C 1.778 -1.780 -0.187
N 0.951 -1.190 0.465
C 0.094 -0.152 0.274
C -0.812 0.540 0.975
C -1.023 1.342 -0.282
O 0.000 0.500 -0.938
H -1.209 0.525 1.970
H -1.975 1.223 -0.792
H -0.692 2.377 -0.273

Saddle point (Å), 26 kcal/mol above the start
S 3.094 -2.562 -0.643
C 1.926 -1.697 -0.077
N 1.045 -1.072 0.464
C 0.090 -0.157 0.089
C -0.858 0.478 0.847
C -1.219 1.443 -0.142
O 0.007 0.271 -1.138
H -1.346 0.213 1.767
H -2.252 1.650 -0.415
H -0.504 2.193 -0.453

Product (Å), -32 kcal/mol from the start
S 3.062 -2.812 -0.100
C 1.861 -1.848 0.115
N 0.912 -1.141 0.370
C 0.291 -0.053 -0.300
C -0.799 0.549 0.492
C -1.475 1.596 0.018
O 0.644 0.308 -1.391
H -1.011 0.105 1.454
H -2.273 2.049 0.585
H -1.228 2.008 -0.949

Changing bonds at start, saddle and product (Å; atoms numbered as listed): C6–O7 1.48, 1.97, 2.85


C/C=C\CC1=CC1C → C=C[C@H]1C[C@@]12C[C@H]2C

Start (Å)
C -0.660 2.470 0.728
C 0.689 1.830 0.804
C 0.947 0.559 1.121
C -0.084 -0.484 1.470
C -0.514 -1.229 0.264
C -1.435 -1.641 -0.551
C -0.017 -1.940 -0.964
C 0.642 -1.185 -2.096
H -0.836 2.856 -0.277
H -0.727 3.320 1.408
H -1.463 1.777 0.962
H 1.532 2.467 0.562
H 1.976 0.222 1.097
H 0.351 -1.188 2.183
H -0.954 -0.037 1.948
H -2.472 -1.710 -0.820
H 0.337 -2.965 -0.852
H 1.725 -1.153 -1.972
H 0.433 -1.655 -3.058
H 0.276 -0.159 -2.129

Saddle point (Å), 41 kcal/mol above the start
C -1.059 1.842 0.400
C 0.301 1.633 0.712
C 0.830 0.481 1.252
C 0.081 -0.700 1.800
C -0.273 -0.988 0.409
C -1.213 -0.623 -0.517
C 0.010 -1.418 -0.981
C 1.032 -0.747 -1.867
H -1.180 0.753 -0.494
H -1.330 2.790 -0.045
H -1.815 1.438 1.067
H 1.019 2.305 0.257
H 1.898 0.333 1.154
H 0.733 -1.412 2.293
H -0.786 -0.465 2.414
H -2.266 -0.857 -0.562
H -0.107 -2.483 -1.180
H 2.024 -1.172 -1.715
H 0.769 -0.877 -2.918
H 1.079 0.320 -1.653

Product (Å), -11 kcal/mol from the start
C -1.038 2.284 0.920
C 0.239 1.896 0.973
C 0.721 0.500 0.875
C 0.052 -0.604 1.710
C -0.105 -0.561 0.250
C -1.195 -0.606 -0.748
C 0.053 -1.464 -0.908
C 1.045 -1.123 -1.986
H -1.298 0.238 -1.419
H -1.301 3.326 1.022
H -1.843 1.577 0.781
H 1.005 2.650 1.110
H 1.793 0.392 0.760
H 0.694 -1.358 2.143
H -0.779 -0.281 2.323
H -2.119 -1.098 -0.477
H -0.082 -2.521 -0.709
H 2.046 -1.466 -1.725
H 0.769 -1.582 -2.936
H 1.088 -0.044 -2.130

Changing bonds at start, saddle and product (Å; atoms numbered as listed): C1–H9 1.09, 1.41, 3.12; C3–C5 2.46, 2.02, 1.48; C6–H9 4.54, 1.38, 1.08


CC(C#[O+])(CC#N)[N+](=O)[O-] → C=C(C#[O+])CC#N.O=NO

Start (Å)
C -0.239 -0.063 0.211
C 0.845 -0.855 0.928
C -0.456 1.251 0.893
O -0.430 2.262 1.362
C 0.010 0.152 -1.295
C 1.180 1.010 -1.452
N 2.088 1.725 -1.433
H 0.633 -0.948 1.991
H 0.855 -1.844 0.474
H 1.811 -0.376 0.779
H -0.859 0.599 -1.777
H 0.178 -0.835 -1.726
O -1.823 -1.762 -0.015
N -1.603 -0.674 0.430
O -2.350 0.070 1.072

Saddle point (Å), 41 kcal/mol above the start
C 0.249 0.098 0.247
C 0.828 -1.068 0.759
C -0.278 1.040 1.153
O -0.691 1.806 1.862
C 0.338 0.569 -1.197
C 1.372 1.601 -1.286
N 2.175 2.432 -1.256
H 1.034 -1.140 1.821
H -0.321 -1.781 0.676
H 1.508 -1.592 0.097
H -0.614 0.966 -1.549
H 0.601 -0.291 -1.813
O -1.574 -1.920 0.536
N -1.857 -0.724 0.312
O -2.933 -0.283 0.077

Product (Å), -9 kcal/mol from the start
C 1.121 0.219 0.201
C 2.180 -0.416 0.729
C 0.269 0.848 1.147
O -0.345 1.398 1.899
C 0.773 0.413 -1.259
C 0.402 1.811 -1.477
N 0.092 2.925 -1.490
H 2.343 -0.488 1.795
H -3.903 -2.377 0.816
H 2.905 -0.874 0.071
H -0.058 -0.234 -1.538
H 1.642 0.140 -1.856
O -3.540 -1.638 0.306
N -2.309 -1.446 0.838
O -1.733 -0.572 0.265

Bond lengths, start to saddle to product (Å; atoms in order): C1–N14 1.51, 2.26, 3.87; C2–H9 1.09, 1.35, 6.39; H9–O13 2.72, 1.27, 0.97